Calculated relative energies of isomers, kcal/mol (gas phase, electronic energies; best shapes found; ±0.6 kcal/mol)

CC(NCN)C(=O)C=O < C=N[C@@](O)(C=O)[C@H](C)N < C[C@@H]1N2CN[C@H](O)[C@@]12O < C[C@@H]1N(CN)[C@@]1(O)C=O < C/C=[N+](CN)\C(O)=C\[O-] < CC1[NH+](CN)C1(O)[C-]=O
0, 1, 7, 16, 25, 66

CC(=N)NC(C)(C)CO < CC(=N)OCC(C)(C)N < C/C=N\OCC(C)(C)N
0, 3, 43

O=P(O)(O)OCC(O)C(F)(F)F < OC1COP(O)(O)(F)OC1(F)F < OP1(O)(O)OCC(C(F)(F)F)O1
0, 3, 8

C/C=C(\Cl)C(C)(N)Cl ≈ CCC(Cl)(Cl)C(C)=N < CC[C@@]1(Cl)N[C@]1(C)Cl < C[C@@H]1C(Cl)(Cl)[C@]1(C)N
0, 0, 15, 16